Easiest calculated reactions found for O=CCS, by partner (gas phase, electronic energies; relative to separate molecules; ±0.5 kcal/mol)

| partner | products | barrier (kcal/mol) | reaction energy (kcal/mol) |
|---|---|---|---|
| diazomethane | SCC1CN=NO1 | 9.0 | -13.0 |
| furan | SC[C@@H]1O[C@H]2C=C[C@@H]1O2 | 24.6 | 1.1 |
| ammonia | NC(O)CS | 27.1 | -13.1 |
| methanol | COC(O)CS | 29.7 | -15.7 |
| ethanol | CCOC(O)CS | 29.9 | -15.8 |
| methanethiol | CSC(O)CS | 33.6 | -15.5 |